Computed reactions, easiest found (gas phase, electronic energies; products apart; closed-shell steps only; ±0.3 kcal/mol)

From CC1(C)[C@@H](O)[C@]1(C)O

| product | barrier (kcal/mol) | reaction energy (kcal/mol) |
|---|---|---|
| CC(=O)C(O)C(C)C | 68.8 | -26.0 |
| C=C1C(O)C1(C)C.O | 76.4 | 24.7 |